[1,5] shift of a group, calculated (gas phase, no zero-point energy; closed-shell steps only)

(barrier, reaction energy; kcal/mol)
C#CC1=C2C(ONC=N1)P2C → CC=C=C1N=CNOC2P=C12: 67.4 ± 0.8, -2.1 ± 0.8
CC(S)=C=CC1=CNC1 → CC#C/C=C1/CNC1S: 41.4 ± 0.7, -2.5 ± 0.6
C=C=C/C(C)=C\NCl → C=C(Cl)/C=C(\C)C=N: 30.9 ± 2.1, -41.3 ± 0.6
CC1=C(C)C(=O)C(O)(F)O1 → CC(=O)/C(C)=C1/OC1(O)F: 46.5 ± 0.7, +40.6 ± 0.7
O=C(O)C/C=C/C=[OH+] → [O+]#CC/C=C/C(O)O: 61.2 ± 0.3, +26.2 ± 0.3
S=CC#CC(=S)Cl → S=C=C=C=CSCl: 42.6 ± 0.5, +5.7 ± 0.5
CC1=NN2CC(=C1)CNS2 → CC1=CC2(CN=N1)CNS2: 20.0 ± 0.7, -4.2 ± 0.7
CO/N=C(\Br)C(=O)/N=C1\CN1 → CO/N=C(\Br)C1=NC(=N)CO1: 22.9 ± 0.8, -33.6 ± 0.8
CC1=NC[SiH](N)/C1=C\N → C=N/C(C)=C1/[C@H](N)[Si@@H]1N: 71.9 ± 0.6, +56.3 ± 0.6
C[C@]1(F)[C@H](N)N(O)[C@@H]2O[C@@]21F → C[C@]1(F)[C@@H]2[NH2+][C@@H](N2O)[C@@]1([O-])F: 47.0 ± 0.8, +32.4 ± 0.8